Calculated reactions (gas phase, no zero-point energy; machine-learned potential)

reactant: O=C(CO)C([O-])c1cccs1
product: O=C(CO)C(O)c1[c-]ccs1
barrier: 27.2 ± 0.8 kcal/mol

reactant: O=C(CO)C([O-])c1cccs1
product: [O-]/C(=C\O)C(O)c1cccs1
barrier: 27.4 ± 0.8 kcal/mol

reactant: O=C(CO)C([O-])c1cccs1
product: O=Cc1cccs1.O=[C-]CO
barrier: 48.9 ± 2.2 kcal/mol

reactant: O=C(CO)C([O-])c1cccs1
product: O=C(CO)[C@@H]1O[C@H]2[CH-]C=C1S2
barrier: 70.7 ± 0.8 kcal/mol